Lowest calculated barriers found (gas phase, electronic energies; products apart; from a machine-learned potential)

Reactions of C=C=C1COC1=O
1. C=C=C=C.O=C=O; barrier 49.9 ± 0.3 kcal/mol; reaction energy -7.9 ± 0.4 kcal/mol
2. C=C=C=C=O.C=O; barrier 58.5 ± 0.3 kcal/mol; reaction energy +37.9 ± 0.3 kcal/mol
3. C#CC1=C(O)OC1; barrier 60.7 ± 0.3 kcal/mol; reaction energy +26.4 ± 0.3 kcal/mol


Reactions of CC1=N[C@@](N)(Cl)SC[C@H]1C
1. C[C@@H]1CSC(N)=N[C@]1(C)Cl; barrier 12.0 ± 0.7 kcal/mol; reaction energy -11.9 ± 0.7 kcal/mol
2. CC1=NC(=N)SCC1C.Cl; barrier 19.6 ± 0.7 kcal/mol; reaction energy +9.1 ± 0.7 kcal/mol
3. CC1=C(C)N=C(Cl)SC1.N; barrier 47.0 ± 0.7 kcal/mol; reaction energy +13.7 ± 0.7 kcal/mol
4. C/C(=N/C(=N)Cl)C(C)CS; barrier 49.2 ± 0.7 kcal/mol; reaction energy +12.0 ± 0.7 kcal/mol
5. C/C=C(C)/N=C(\N)Cl.C=S; barrier 51.9 ± 0.8 kcal/mol; reaction energy +40.1 ± 0.7 kcal/mol
6. C/C(=N/C(N)=S)C(C)CCl; barrier 60.8 ± 0.8 kcal/mol; reaction energy -1.9 ± 0.7 kcal/mol
7. C=C1N[C@@](N)(Cl)SC[C@H]1C; barrier 68.2 ± 0.7 kcal/mol; reaction energy +4.1 ± 0.7 kcal/mol


Reactions of CO[C@@H]1[C@@H](O)N1C
1. CNC(C=O)OC; barrier 40.3 ± 0.5 kcal/mol; reaction energy -17.8 ± 0.5 kcal/mol
2. C=NC(CO)OC; barrier 48.5 ± 0.5 kcal/mol; reaction energy -14.9 ± 0.5 kcal/mol
3. COCN(C)C=O; barrier 51.4 ± 0.5 kcal/mol; reaction energy -35.4 ± 0.5 kcal/mol
4. C=NC(O)COC; barrier 52.1 ± 0.5 kcal/mol; reaction energy -15.2 ± 0.5 kcal/mol
5. CO/C=[N+](/C)[CH-]O; barrier 53.8 ± 0.5 kcal/mol; reaction energy +24.6 ± 0.5 kcal/mol
6. C/N=C/C(O)OC; barrier 54.3 ± 0.5 kcal/mol; reaction energy -21.7 ± 0.5 kcal/mol
7. C/N=C(\O)COC; barrier 58.8 ± 0.5 kcal/mol; reaction energy -25.9 ± 0.5 kcal/mol
8. CN(C)C(O)C=O; barrier 71.3 ± 0.5 kcal/mol; reaction energy -26.8 ± 0.5 kcal/mol